Calculated reactions, lowest barriers found (gas phase, no zero-point energy; products apart)

reaction, barrier, reaction energy (kJ/mol)
C/C=C(/C)SC(O)[SiH3]>>CCC(C)=S.O=C[SiH3],136 ± 2,73 ± 2
C/C=C(/C)SC(O)[SiH3]>>C/C=C(/C)S.O=C[SiH3],212 ± 2,82 ± 2
C/C=C(/C)SC(O)[SiH3]>>CCC(C)=S.OC=[SiH2],228 ± 3,168 ± 2
C/C=C(/C)SC(O)[SiH3]>>C/C=C(/C)S[SiH2]CO,235 ± 2,-92 ± 2
C/C=C(/C)SC(O)[SiH3]>>C[C@H]1O[C@H]([SiH3])S[C@H]1C,263 ± 2,-42 ± 2
CC=C=NC(=S)Cl>>C/C=C(\Cl)N=C=S,114 ± 2,-114 ± 2
CC=C=NC(=S)Cl>>CC#C/N=C(\S)Cl,114 ± 2,23 ± 2
CC=C=NC(=S)Cl>>CC#CN=C=S.Cl,175 ± 2,25 ± 2
CC=C=NC(=S)Cl>>S/C(Cl)=N\C1=CC1,203 ± 2,113 ± 2
CC=C=NC(=S)Cl>>CC(C#N)C(=S)Cl,233 ± 2,-112 ± 2
O=CC1OCS1>>C1O[C@H]2O[C@H]2S1,137 ± 2,-16 ± 2
O=CC1OCS1>>C1=COSCO1,162 ± 9,19 ± 2
O=CC1OCS1>>O=C/C=[O+]/C[S-],165 ± 9,155 ± 9
O=CC1OCS1>>O=C=COCS,195 ± 9,31 ± 2
O=CC1OCS1>>C=O.O=C1CS1,321 ± 2,29 ± 2
CCC1(N)C=CC1(C)C>>CC/C(N)=C\C=C(C)C,113 ± 3,-71 ± 3
CCC1(N)C=CC1(C)C>>CC/C(N)=C/C=C(C)C,155 ± 3,-75 ± 3
CCC1(N)C=CC1(C)C>>C=C.CC1(C)CC=C1N,260 ± 3,82 ± 3
CCC1(N)C=CC1(C)C>>CCC(=N)/C=C\C(C)C,342 ± 3,-61 ± 3